Easiest reactions found, calculated (electronic energies, gas phase; products apart; closed-shell steps only)

Start: C=CC1(C)SCC=C(Cl)N1O

| product | reaction energy (eV) | barrier (eV) | kind |
|---|---|---|---|
| C/C1=C/CSC/C=C(/Cl)N1O | +0.08 ± 0.03 | 2.59 ± 0.09 | [1,3] shift of a group |


Start: C/C=C(/F)C(CC)SC(C)C

| product | reaction energy (eV) | barrier (eV) | kind |
|---|---|---|---|
| CC(C)=S.CC/C=C(\F)CC | +0.72 ± 0.03 | 1.81 ± 0.03 |  |